Substituent effects on [R]CN=C=O with methanethiol (addition), calculated (gas phase, electronic energies; relative to separate molecules; lowest routes found; machine-learned potential)

R = acetyl: CC(=O)CN=C=O.CS → CSC(=O)NCC(C)=O

barrier, reaction energy (kJ/mol)
R = bromo, 119 ± 2, -102 ± 2
R = H, 130 ± 2, -90 ± 2
R = 4-(trifluoromethyl)phenyl, 127 ± 5, -96 ± 5
R = chloro, 121 ± 2, -101 ± 2
R = isopropyl, 133 ± 3, -90 ± 3
R = dimethylamino, 141 ± 3, -86 ± 3
R = formyl, 135 ± 2, -94 ± 2
R = methoxycarbonyl, 134 ± 3, -94 ± 3
R = trifluoromethoxy, 122 ± 3, -103 ± 3
R = trimethylsilyl, 130 ± 3, -92 ± 3
R = cyclopropyl, 133 ± 3, -89 ± 3
R = methyl, 133 ± 2, -89 ± 2
R = acetyl, 138 ± 3, -94 ± 3